[1,3] shift of a group, calculated reaction energy (gas phase, electronic energies; closed-shell steps only; ±0.6 kcal/mol)

(reaction energy; kcal/mol)
F[C@@]12N=C(Cl)[C@@H]1S2 | FC1=N[C@]2(Cl)S[C@H]12 | -3
O=N[C@@H]1[C@H]2O[C@@H]12 | C1=NO[C@@H]2O[C@H]12 | -63
NC(P)OC#CBr | NC(P)C(Br)=C=O | -38
C=C1ON(C)CCC1C | CC1CCN(C)CC1=O | -45
C=[N+]([BH2-]C)CCC#N | BN(CC)CCC#N | -24
CC=C=C(C)C(C)(O)F | C/C=C(F)\C(C)=C(/C)O | -8
CC(C(=O)[O-])c1ccncc1 | C/C=C(\[O-])Oc1ccncc1 | +30
CC(C(N)=O)C(=O)[O-] | C/C=C(\[O-])OC(N)=O | +35
C[C@@H]1N=C[C@]1(F)C(=O)F | CC1N=COC(F)=C1F | 0
CC(C(=O)[O-])c1ccc(Cl)cc1 | C/C=C(\[O-])Oc1ccc(Cl)cc1 | +32
C=CC(C)C(=O)[O-] | C=CO/C([O-])=C/C | +30
C=C(C#CCF)CC | C=C=C(F)C(=C)CC | 0
FCC#CCl | C=C=C(F)Cl | -4
C=CC(C)C(=O)[O-] | C=CO/C([O-])=C\C | +31
C=C1CC(C)OCS1 | CC1CC(=S)CCO1 | -5
C/C(=C\S)N(C)C(C)F | C/C(=N\[C@@H](C)F)[C@@H](C)S | -9
O=CC(Cc1ccc(F)cc1)C(=O)[O-] | O=C(/C=C/[O-])OCc1ccc(F)cc1 | +17
CCC/C(=C/CO)SC | CCCC(=S)C(C)CO | -5
CC(C(=O)[O-])c1ccncc1 | CO/C([O-])=C/c1ccncc1 | +19
CC(C(=O)[O-])c1ccc(C(F)(F)F)cc1 | CO/C([O-])=C/c1ccc(C(F)(F)F)cc1 | +19
CC(C(=O)[O-])[N+](=O)[O-] | COC(=O)C=[N+]([O-])[O-] | +23
C=C(C(C)Cl)N(C)CC | CC/N=C(/CC)C(C)Cl | -9
CC(C(=O)[O-])c1ccc(F)cc1 | CO/C([O-])=C/c1ccc(F)cc1 | +24
COc1ccc(C(C)C(=O)[O-])cc1 | CO/C([O-])=C/c1ccc(OC)cc1 | +25
CC(Cl)C(=O)[O-] | CO/C([O-])=C/Cl | +39